Computed barriers for different R in [R]C=O with vinyl alcohol (addition) (electronic energies, gas phase; relative to separate molecules; lowest routes found; ±0.5 kcal/mol)

R = amino: C=CO.NC=O → NC(O)CC=O

barrier, kcal/mol
C=CO.O=CCCl → O=CCC(O)CCl: 12
C=CO.O=CCl → O=CCC(O)Cl: 16
C=CO.Cc1ccc(C=O)cc1 → Cc1ccc(C(O)CC=O)cc1: 15
C=CO.CP(C)C=O → CP(C)C(O)CC=O: 13
C=CO.COC(=O)C=O → COC(=O)C(O)CC=O: 10
C=CO.COCC=O → COCC(O)CC=O: 12
C=CO.NC=O → NC(O)CC=O: 24
C=CO.CN(C)C=O → CN(C)C(O)CC=O: 20
C=CO.CC(C)C=O → CC(C)C(O)CC=O: 15
C=CO.O=CBr → O=CCC(O)Br: 15
C=CO.C=O → O=CCCO: 12
C=CO.O=Cc1cccs1 → O=CCC(O)c1cccs1: 16
C=CO.O=Cc1ccncc1 → O=CCC(O)c1ccncc1: 14
C=CO.CSC=O → CSC(O)CC=O: 22
C=CO.CC(C)(C)C=O → CC(C)(C)C(O)CC=O: 15